[R]C(=C)C1CO1 ([1,3] shift of a group): calculated barriers against R (gas phase, electronic energies; closed-shell steps only; lowest routes found)

R = methoxy: C=C(OC)C1CO1 → COC1=CCOC1

| R | barrier (kJ/mol) | reaction energy (kJ/mol) |
|---|---|---|
| methoxy | 238 ± 8 | -83 ± 1 |
| 2-hydroxyethyl | 225 ± 9 | -79 ± 1 |
| carbamoyl | 237 ± 9 | -79 ± 2 |
| methylsulfinyl | 243 ± 9 | -71 ± 2 |
| dimethylphosphino | 215 ± 9 | -85 ± 2 |